Calculated reactions (electronic energies, gas phase; reactants and products apart; closed-shell steps only)

reactant: C[C@@:1]1(C(=O)F)[N:2]2[CH2:3][C@:4]12F
product: C/[C:1](C(=O)F)=[C:4](\F)[N:2]=[CH2:3]
bonds: broken C1–N2, C3–C4
reaction energy: -1.35 ± 0.03 eV
barrier: 1.36 ± 0.03 eV

reactant: C[C@:1]1(C(F)=[O:2])[C@]2(F)[N:3]1[CH2:4]2
product: C/[C:1](=C(\F)[OH:2])C1(F)[N:3]=[CH:4]1
bonds: broken C1–N3, C4–H5; formed O2–H5
reaction energy: 0.19 ± 0.03 eV
barrier: 2.31 ± 0.03 eV

reactant: C[C@@]1(C(=O)F)[N:1]2[CH2:2][C@:3]12[F:4]
product: CC1(C(=O)F)[N:1]=[C:3]1[CH2:2][F:4]
bonds: broken N1–C2, C3–F4; formed C2–F4
reaction energy: -0.56 ± 0.03 eV
barrier: 2.74 ± 0.03 eV

reactant: C[C@@:1]1(C(=O)F)[N:2]2C[C@:3]12[F:4]
product: C[C:1](C(=O)F)([C:3]1=[N:2]C1)[F:4]
bonds: broken C1–N2, C3–F4; formed C1–F4
reaction energy: -0.30 ± 0.03 eV
barrier: 2.81 ± 0.09 eV

reactant: O=C(F)[C@@:2]1([CH3:1])[C@@]2(F)C[N:3]21
product: O=C(F)[C:2](C1(F)C[NH:3]1)=[CH2:1]
bonds: broken C1–H4, C2–N3; formed N3–H4
reaction energy: -0.83 ± 0.03 eV
barrier: 3.09 ± 0.03 eV

* * *

reactant: C[C:3](CC(=[CH2:1])[CH2:2]N)=[O:4]
product: C[C:3]1([OH:4])CC(=[CH:2]N)[CH2:1]1
bonds: broken C2–H5; formed C1–C3, O4–H5
reaction energy: 0.59 ± 0.02 eV
barrier: 2.71 ± 0.02 eV

reactant: C=C(CN)[CH2:1]C(C)=[O:2]
product: C=C(CN)/[CH:1]=C(\C)[OH:2]
bonds: broken C1–H3; formed O2–H3
reaction energy: 0.44 ± 0.02 eV
barrier: 2.85 ± 0.02 eV

reactant: C=C(CN)CC([CH3:1])=[O:2]
product: C=C(CN)CC(=[CH2:1])[OH:2]
bonds: broken C1–H3; formed O2–H3
reaction energy: 0.57 ± 0.02 eV
barrier: 3.01 ± 0.02 eV

reactant: CC([CH2:3][C:2](CN)=[CH2:1])=[O:4]
product: CC(=[CH2:3])[OH:4].NC[C:2]#[CH:1]
bonds: broken C1–H5, C2–C3; formed O4–H5
reaction energy: 2.10 ± 0.02 eV
barrier: 3.15 ± 0.02 eV

reactant: C[C:3]([CH2:2]C(CN)=[CH2:1])=[O:4]
product: C[CH:3]1[CH:2]=C(CN)[CH2:1][O:4]1
bonds: broken C2–H5; formed C1–O4, C3–H5
reaction energy: 0.29 ± 0.02 eV
barrier: 3.20 ± 0.09 eV

* * *

reactant: C[C@H](S)[C@@H]1CC[C:1]([OH:2])([OH:3])C1=N
product: C[C@H](S)[C@@H]1CC[C:1](=[O:3])C1=N.[OH2:2]
bonds: broken C1–O2, O3–H4; formed O2–H4
reaction energy: 0.33 ± 0.03 eV
barrier: 2.06 ± 0.03 eV

* * *

reactant: C=CB(O)[OH+:1][BH3-:2]
product: C=CB(O)[O:1][BH2:2].[H:3][H:4]
bonds: broken O1–H3, B2–H4; formed H3–H4
reaction energy: -0.43 ± 0.02 eV
barrier: 1.21 ± 0.02 eV

* * *

reactant: CC1C[CH:2]=C1[OH:3].CO[C@@H]1S[C@@H]1[NH2:1]
product: CC1C[CH2:2]C1=[O:3].CO[C@@H]1S[C@@H]1[NH2:1]
bonds: broken N1–H4, O3–H5; formed N1–H5, H4–C2
reaction energy: -0.64 ± 0.04 eV
barrier: 1.13 ± 0.04 eV

* * *

reactant: C/[C:1](O)=C(/Cl)[S:2][C:3](C)(C)[OH:4]
product: C[C:3](C)=[O:4].C[CH:1](O)C(Cl)=[S:2]
bonds: broken S2–C3, O4–H5; formed C1–H5
reaction energy: 0.67 ± 0.03 eV
barrier: 1.67 ± 0.03 eV

reactant: C/C(O)=C(/Cl)[S:1][C:2](C)(C)[OH:3]
product: C/C(O)=C(/Cl)[SH:1].C[C:2](C)=[O:3]
bonds: broken S1–C2, O3–H4; formed S1–H4
reaction energy: 0.55 ± 0.03 eV
barrier: 2.04 ± 0.03 eV

reactant: C/[C:1](O)=C(/Cl)[S:2][C:3](C)(O)[CH3:4]
product: C[C:3](O)=[CH2:4].C[CH:1](O)C(Cl)=[S:2]
bonds: broken S2–C3, C4–H5; formed C1–H5
reaction energy: 1.15 ± 0.03 eV
barrier: 2.14 ± 0.03 eV

reactant: C/C(O)=C(/Cl)S[C:1](C)([CH3:2])[OH:3]
product: C/C(O)=C(/Cl)S[C:1](C)=[CH2:2].[OH2:3]
bonds: broken C1–O3, C2–H4; formed O3–H4
reaction energy: 0.68 ± 0.03 eV
barrier: 3.24 ± 0.03 eV

* * *

reactant: C[C@@H]1S[C@@]1(F)[SH:3].N#CC1N[C:2]1=[CH2:1]
product: C[C@@H]1S[C@@]1(F)[S:3][C@@:2]1([CH3:1])N[C@@H]1C#N
bonds: broken S3–H4; formed C1–H4, C2–S3
reaction energy: -1.63 ± 0.04 eV
barrier: 1.77 ± 0.04 eV

reactant: C=C1NC1[C:1]#[N:2].C[C@@H]1S[C@@]1(F)[SH:3]
product: C=C1N[C@@H]1[C:1](=[NH:2])[S:3][C@]1(F)S[C@H]1C
bonds: broken S3–H4; formed C1–S3, N2–H4
reaction energy: -0.62 ± 0.04 eV
barrier: 1.96 ± 0.04 eV

reactant: C[C@@H]1S[C@@]1(F)[SH:3].N#CC1N[C:2]1=[CH2:1]
product: C[C@@H]1S[C@@]1(F)[S:3][CH2:1][C@@H:2]1N[C@@H]1C#N
bonds: broken S3–H4; formed C1–S3, C2–H4
reaction energy: -1.51 ± 0.04 eV
barrier: 2.82 ± 0.04 eV

* * *

reactant: CC1NC[CH:2]=[CH:1]1.CO[C@H:3]1[C@H]2C[C@H]21
product: CO[C@@:3]1([C@@H:2]2CN[C@H](C)[CH2:1]2)[C@H]2C[C@H]21
bonds: broken C3–H4; formed C1–H4, C2–C3
reaction energy: -1.13 ± 0.04 eV
barrier: 3.95 ± 0.04 eV